Ring opening: 14 computed examples (gas phase, electronic energies)

(barrier; kJ/mol)
- SC[C@@]12N[C@@H]1CC=C2Br → SC[C-]1[NH+]=CCC=C1Br: 199 ± 9
- CC1=CN(C)C1C → C/C=C(C)/C=N/C: 118 ± 2
- C=NC1(CN)NC1(C)C → C=N[C-](CN)[NH+]=C(C)C: 178 ± 3
- COC(OC)=C(Cl)[C@@H]1N[C@H]1C → C/C=[NH+]\[CH-]C(Cl)=C(OC)OC: 198 ± 3
- N=CNC1C(=N)C1=C=O → N=C/[NH+]=C/C(=N)C#C[O-]: 97 ± 3
- C/C=C/N1CC=C1ON → C=C/C(=N/C=C/C)ON: 109 ± 3
- C#CC1=C(CN)C(=C)C1 → C#CC(=C)C(=C=C)CN: 184 ± 3
- BC=C=C1C(Cl)=C/C1=N\C=C → BC=C=C=C(Cl)C=C=NC=C: 140 ± 3
- C[C@@H](CCl)[C@]1(C)CN1 → [CH2-]/[NH+]=C(/C)C(C)CCl: 208 ± 3
- C#CC1=C[C@@H](C)[C@H]1C → C#CC(/C=C/C)=C/C: 152 ± 1
- C=C1OCC12CN2 → C=[NH+][C-]1COC1=C: 186 ± 2
- CC(=O)C1(N=O)CNO1 → CC(=O)/C(C[NH+]=O)=N/[O-]: 110 ± 9
- O=CCC1=CNC1 → C=C(C=N)CC=O: 125 ± 2
- SN=C=CO[n+]1[c-]ccs1 → S=CC=C=NOC=C=NS: 43 ± 3